Computed reactions and their energies (gas phase, electronic energies; reactants and products apart; ±2 kJ/mol)

{
  "reactant": "C#CCC=C.C#N",
  "reactions_kj_mol": [
    {
      "product": "C=CC=C=CC=N",
      "reaction_energy": -72,
      "type": "addition"
    },
    {
      "product": "C#C/C=C/CC=N",
      "reaction_energy": -50,
      "type": "addition"
    },
    {
      "product": "C#C/C=C\\CC=N",
      "reaction_energy": -51,
      "type": "addition"
    },
    {
      "product": "C1=NCC2CC2=C1",
      "reaction_energy": -43
    },
    {
      "product": "C#C/C=C/CN=C",
      "reaction_energy": -15,
      "type": "addition"
    },
    {
      "product": "C#C/C=C\\CN=C",
      "reaction_energy": -17,
      "type": "addition"
    },
    {
      "product": "C=CC=C=CN=C",
      "reaction_energy": -28,
      "type": "addition"
    },
    {
      "product": "[C-]#[N+]C(=C)CC=C",
      "reaction_energy": -89,
      "type": "addition"
    }
  ]
}

{
  "reactant": "B/C(C)=C(\\C)S.CCC(=S)CP",
  "reactions_kj_mol": [
    {
      "product": "B[C@@](C)(C(C)=S)[C@@](S)(CC)CP",
      "reaction_energy": -15,
      "type": "addition"
    }
  ]
}

{
  "reactant": "C=C(CC)C(CO)C(F)=S",
  "reactions_kj_mol": [
    {
      "product": "C=C(/C=C(\\F)S)CC.C=O",
      "reaction_energy": 108,
      "type": "loss of formaldehyde"
    },
    {
      "product": "C=O.CC/C(C)=C/C(F)=S",
      "reaction_energy": 57,
      "type": "loss of formaldehyde"
    },
    {
      "product": "C=C(CC)C(=C=S)CO.F",
      "reaction_energy": 62,
      "type": "loss of hydrogen fluoride"
    },
    {
      "product": "C/C=C1\\C[C@@](F)(S)[C@@H]1CO",
      "reaction_energy": 32
    },
    {
      "product": "CC[C@@]1(C)OC[C@H]1C(F)=S",
      "reaction_energy": 9
    }
  ]
}

{
  "reactant": "C=NC1=COCC1P",
  "reactions_kj_mol": [
    {
      "product": "P[C@@H]1CO[C@H]2CN=C12",
      "reaction_energy": 94,
      "type": "ring closure (ring of 4)"
    },
    {
      "product": "C=N[C@@]12COC[C@@H]1P2",
      "reaction_energy": 0
    },
    {
      "product": "C=N/C(C=O)=C(/C)P",
      "reaction_energy": -8
    }
  ]
}